[1,5] shift of a group, calculated (gas phase, electronic energies; closed-shell steps only; machine-learned potential)

(barrier, reaction energy; kcal/mol)
CCc1cn(F)c(C)c1N → CCC1=C(N)C(C)(F)N=C1: 31.9 ± 2.1, -48.0 ± 0.7
S=c1cn[nH]o1 → N=N/C=C1\OS1: 42.2 ± 0.4, +35.4 ± 0.4
C=C/C=C(\C)CS → C=C(C)/C=C\CS: 62.3 ± 2.1, +3.4 ± 0.5
C=C=C=CC(Br)OC → CO/C=C/C#CCBr: 31.3 ± 0.6, -8.4 ± 0.6
O=C1OCC1c1ccco1 → O=C1OCC=C2C=CC1O2: 71.8 ± 0.5, +31.4 ± 0.4
C=C=C=CC(Br)OC → CO/C=C\C#CCBr: 37.0 ± 0.6, -8.8 ± 0.6